[1,2] shift of a group, calculated (gas phase, electronic energies; closed-shell steps only)

barrier, reaction energy in kcal/mol
C#C[C@]1(ON=S)CC[C@@H]1C → C#C[C@]1(OS#N)CC[C@@H]1C: 35 ± 2, -22 ± 1
O=[N+]([O-])C1=CCCS1(=O)=O → O=NOC1=CCCS1(=O)=O: 60 ± 1, -4 ± 1
O=C=C1OC=C1F → O=C1[C]OC=C1F: 37 ± 1, 10 ± 2
CC(=O)N(C)C[N+](=O)[O-] → CC(=O)N(C)CON=O: 44 ± 1, 1 ± 1
C#CCCC(=O)N(C)C[N+](=O)[O-] → C#CCCC(=O)N(C)CON=O: 47 ± 1, 1 ± 1
C[N+]1=C=C([O-])NCC1 → CC1=NCCNC1=O: 56 ± 1, -47 ± 1